Isomers by computed energy, eV (gas phase, electronic energies; best shapes found; from a machine-learned potential, ±0.02 eV)

C/C=C/C(=O)S  0.00
C/C=C/C(O)=S  0.03
CC=C=C(O)S  1.53
CC(S)C#CO  1.93

C=C1CC[C@@H](P)[C@@]1(C)O  0.00
C=C1CC[C@@H](P)[C@]1(C)O  0.06
C=C(C)C(C)(O)C(=C)P  0.75
C=C(C)[C@@]1(C)C[C@]1(O)P  1.08